Calculated reactions and barriers (gas phase, no zero-point energy; relative to separate molecules; ±0.8 kcal/mol)

reactant: B[C:1]1=CB1C.Nc1ocn[n:2]1
product: B[C:1]1([n:2]2ncoc2=[NH2+])C=[B-]1C
bonds: formed C1-N2
barrier: 19.7 kcal/mol
reaction energy: 17.5 kcal/mol